Loss of ethylene, calculated (electronic energies, gas phase; products apart; closed-shell steps only; ±0.5 kcal/mol)

(reaction energy, barrier; kcal/mol)
CCOC(=O)C(C)=C=O → C=C.CC(=C=O)C(=O)O: +18.3, 53.4
C=CC(C)(O)NCC → C=C.CC/N=C(/C)O: +11.6, 87.3
CCC(=C=CBr)C#N → C=C.N#CC#CCBr: +28.4, 58.1
C/C=C/C(F)(CC)CC → C=C.CC/C=C(\F)CC: +27.8, 63.7
C#CC(Br)OCC → C#CC(O)Br.C=C: +19.0, 69.8
CCN(C=N)CC → C=C.CCNC=N: +21.5, 81.2